Calculated relative energies of isomers, kcal/mol (electronic energies, gas phase; best shapes found; machine-learned potential, ±0.6 kcal/mol)

| isomer | energy |
|---|---|
| C#CC(=C=COC)CC | 0.0 |
| C=C=C(C#COC)CC | 7.3 |
| C=C=C1/C(=C\OC)C1C | 8.3 |
| C=C1C2=C(OC)C12CC | 23.2 |

| isomer | energy |
|---|---|
| CC1=C(N)CN=C1F | 0.0 |
| C[C@@]12C[C@]1(N)N=C2F | 48.4 |
| CC1=C(F)N2CC12N | 60.3 |

| isomer | energy |
|---|---|
| C/N=C1\C[C@@H](C)[C@H]1C | 0.0 |
| C/N=C1/C[C@@H](C)[C@H]1C | 1.1 |
| C[C@@H]1C/C(=C/N)[C@@H]1C | 1.2 |
| C[C@@H]1C[C@]2(CN2)[C@@H]1C | 13.7 |
| CCC(C)CC1=NC1 | 14.1 |

| isomer | energy |
|---|---|
| CCOC(C=S)[SiH2]S | 0.0 |
| CCOC([SiH3])C(=S)S | 16.2 |
| CCOC([SiH3])=C(S)S | 21.8 |
| CC[OH+]/C=C(/[S-])S[SiH3] | 50.2 |